Isomers, calculated energies in eV (gas phase, no zero-point energy; best shapes found; from a machine-learned potential, ±0.02 eV)

C[C@@H]1C[C@@](CS)(N[SiH3])S1  0.00
CC(S)C/C(=C\S)N[SiH3]  0.07
CC(S)C/C(CS)=N\[SiH3]  0.24
C[C@@H](S)C[C@@H](C=S)N[SiH3]  0.39
C[C@@H](S)C[C@H](C=S)N[SiH3]  0.41

CC1(C)C=CCS1  0.00
CC1C=CCSC1  0.08
C[C@@]12C[C@@H]1CCS2  0.43
C=CC(C)C(C)=S  0.71
CC1(C)C=C[CH-][SH+]1  2.33